Calculated reaction energies (gas phase, electronic energies; products apart; ±0.02 eV)

CN(C)C1(O)CC1
1. CNC.O=C1CC1; reaction energy 1.22 eV
2. CCC(=O)N(C)C; reaction energy -1.54 eV
3. [CH2-]/[N+](C)=C(/O)CC; reaction energy 1.02 eV
4. CN(C)C1(C)CO1; reaction energy 0.18 eV